[1,5] hydrogen shift: 17 computed examples (gas phase, electronic energies; closed-shell steps only; machine-learned potential)

reaction energy, barrier in kcal/mol
COC(=O)C#CCBr>>COC(O)=C=C=CBr  +28.4 ± 0.6  61.5 ± 0.6
C/[N+](=C/CF)CN>>CN(/C=C/F)C[NH3+]  +12.0 ± 0.5  29.5 ± 0.5
C=C(S)C(=O)/C(C=O)=N/N>>C=C(S)C(=O)/C(=C/O)N=N  +8.9 ± 0.7  12.8 ± 0.7
OC1=CN=C=C1C=S>>O=C1C=NC=C1C=S  -51.8 ± 2.1  83.8 ± 2.1
N/N=C1/C=C(Cl)CNC1>>NNC1=CC(Cl)=CNC1  +6.7 ± 0.6  68.8 ± 0.6
C[C@H](Cl)[C@@H]1N=N[C@@H](O)CN1O>>C[C@H](Cl)[C@@H]1N=[NH+][C@@H](O)CN1[O-]  +26.8 ± 2.1  44.9 ± 0.9
N=CC1=C(F)CC(F)O1>>N/C=C1/OC(F)C=C1F  -0.5 ± 0.6  94.5 ± 0.6
CC1=NC(N)=NCC1>>C=C1CCNC(N)=N1  +2.8 ± 0.6  63.6 ± 0.6
CC(C)=C1OCCC1=N>>C=C(C)C1=C(N)CCO1  +5.5 ± 0.6  33.3 ± 0.7
C/C=C(CCl)\C(P)=C/N>>CC/C(CCl)=C(/P)C=N  +5.9 ± 0.6  36.4 ± 0.6
[BH3-][N+]#C/C=C/c1ccco1>>BN=C=CCc1ccco1  -8.3 ± 0.7  48.8 ± 0.7
NC(=C=C=O)NP>>N=C(C#CO)NP  +24.8 ± 0.5  58.0 ± 0.5
S=NC#CC1CN1>>SN=C=C=C1CN1  -3.6 ± 2.1  52.2 ± 2.1
NC1=CSCC(O)=C1Cl>>NC1=C(Cl)C(=O)CSC1  -12.0 ± 0.6  68.5 ± 0.7
S=C1CC2CN=C1O2>>SC1=C2N=CC(C1)O2  +13.3 ± 0.6  62.8 ± 0.7
O=C=C1OCCCC=C1CO>>O=CC1=C(CO)C=CCCO1  -10.7 ± 0.4  61.1 ± 0.4
CCC#CC1=NC1>>CC=C=C=C1CN1  +13.3 ± 0.5  70.7 ± 0.5